Calculated reaction path (gas phase, electronic energies; machine-learned potential, ±0.6 kcal/mol)

N[C@H](Br)[C@H]1C=CCC1 → [Br-].[NH2+]=CC1C=CCC1 (dissociation)

Reactant (Å):
N -1.03 2.41 -0.58
C -1.19 1.20 0.12
Br -0.84 1.42 2.11
C -0.30 0.10 -0.43
C 1.18 0.30 -0.24
C 1.80 -0.84 0.06
C 0.84 -1.99 0.13
C -0.53 -1.30 0.16
H -1.63 3.14 -0.23
H -0.08 2.74 -0.56
H -2.23 0.90 0.12
H -0.52 0.10 -1.51
H 1.68 1.25 -0.39
H 2.87 -0.94 0.20
H 0.95 -2.63 -0.75
H 1.01 -2.63 1.01
H -1.30 -1.85 -0.38
H -0.86 -1.19 1.20

Transition state (Å), 19 kcal/mol above it:
N -0.67 2.29 0.18
C -1.17 1.16 -0.19
Br -2.39 1.10 2.45
C -0.34 0.06 -0.74
C 1.14 0.32 -0.81
C 1.84 -0.71 -0.32
C 0.95 -1.83 0.15
C -0.45 -1.20 0.17
H -1.26 2.87 0.77
H 0.33 2.41 0.22
H -2.24 1.05 -0.11
H -0.75 -0.16 -1.74
H 1.58 1.19 -1.27
H 2.92 -0.76 -0.30
H 1.02 -2.66 -0.56
H 1.24 -2.21 1.13
H -1.23 -1.87 -0.17
H -0.71 -0.87 1.18

Product (Å), at 11 kcal/mol:
N -0.65 1.89 0.74
C -1.16 0.97 0.03
Br -3.00 3.15 2.03
C -0.38 -0.02 -0.75
C 1.07 0.33 -0.92
C 1.88 -0.65 -0.52
C 1.13 -1.85 -0.02
C -0.34 -1.38 0.03
H -1.39 2.51 1.32
H 0.35 1.99 0.78
H -2.25 0.93 0.06
H -0.88 -0.15 -1.71
H 1.39 1.26 -1.38
H 2.96 -0.62 -0.58
H 1.26 -2.68 -0.70
H 1.48 -2.18 0.96
H -1.02 -2.10 -0.40
H -0.64 -1.21 1.07

Changing bonds at start, saddle and product (Å; atoms numbered as listed): C2–Br3 2.03, 2.91, 3.48